Computed reactions, easiest found (electronic energies, gas phase; products apart; ±0.6 kcal/mol)

Start: BC/C(N)=C\C(C)C
- [BH3-]CC(=[NH2+])C=C(C)C: barrier 33.4 kcal/mol; energy change 13.1 kcal/mol  ([1,5] hydrogen shift)
- B/C=C(N)/C=C/C.C: barrier 71.6 kcal/mol; energy change 5.7 kcal/mol  (loss of methane)